Easiest reactions found, calculated (gas phase, electronic energies; reactants and products apart; closed-shell steps only)

reaction, barrier, reaction energy (kJ/mol)
CS/N=C(/F)C#N>>C=S=NC(F)C#N,234 ± 2,+113 ± 2
CS/N=C(/F)C#N>>C=S.N#CC(=N)F,279 ± 2,+78 ± 2
CS/N=C(/F)C#N>>C[n+]1[c-]c(F)ns1,315 ± 2,+89 ± 2
C=CC(=C)[C@@H](C)[C@@H](N)O>>C=CC(=C)C(C)C=O.N,170 ± 3,+37 ± 3
C=CC(=C)[C@@H](C)[C@@H](N)O>>C=C/C(C)=C/C.NC=O,178 ± 3,-15 ± 3
C=CC(=C)[C@@H](C)[C@@H](N)O>>C=C/C(C)=C\C.N=CO,226 ± 3,+32 ± 3
C=CC(=C)[C@@H](C)[C@@H](N)O>>C=CC(=C)C(C)C=N.O,235 ± 3,+47 ± 3
C=CC(=C)[C@@H](C)[C@@H](N)O>>C=CC(=C)/C(C)=C\N.O,244 ± 3,+42 ± 3
C=CC(=C)[C@@H](C)[C@@H](N)O>>C=C1[C@H](C)O[C@H](N)[C@@H]1C,260 ± 3,-51 ± 3
BrCC1C=CN1.NC(=O)C=C=O>>NC1=CC(=O)[C@@H]2N[C@H](CBr)[C@@H]2O1,95 ± 4,-119 ± 4
BrCC1C=CN1.NC(=O)C=C=O>>NC(=O)C1C(=O)[NH+]2[CH-]C1C2CBr,211 ± 9,+59 ± 4
BrCC1C=CN1.NC(=O)C=C=O>>N[C@@H](C=C=O)O[C@@H]1C=C(CBr)N1,264 ± 4,+55 ± 4